Calculated start, saddle point and product (electronic energies, gas phase; ±2 kJ/mol)

N/C=C(\SN)C(=O)F → N.N=CC(=S)C(=O)F (loss of ammonia)

13
reactant, positions in Å
N 0.1 -0.1 1.8
C 0.4 0.8 0.8
C 0.5 0.4 -0.5
S 0.3 -1.3 -1.0
N -1.2 -1.7 -0.3
C 0.9 1.5 -1.4
O 1.1 2.6 -1.2
F 1.0 1.0 -2.7
H -0.4 -0.9 1.6
H -0.1 0.3 2.7
H 0.6 1.8 1.1
H -1.9 -1.6 -1.0
H -1.1 -2.7 -0.1

13
transition state, 90 kJ/mol above the reactant
N 0.0 -0.1 1.8
C 0.5 0.7 0.9
C 0.7 0.4 -0.4
S 0.6 -1.3 -0.9
N -1.0 -1.6 -0.1
C 0.8 1.4 -1.4
O 0.9 2.6 -1.2
F 0.8 1.0 -2.7
H -0.8 -1.1 0.9
H -0.1 0.3 2.7
H 0.7 1.8 1.2
H -1.8 -1.2 -0.6
H -1.2 -2.6 0.0

13
product, 80 kJ/mol relative to the reactant
N 0.1 0.2 1.8
C 0.8 0.9 1.0
C 0.9 0.4 -0.4
S 1.0 -1.1 -0.8
N -1.5 -2.0 -0.2
C 0.9 1.5 -1.4
O 1.0 2.7 -1.2
F 0.8 1.1 -2.7
H -1.3 -1.5 0.7
H 0.1 0.6 2.7
H 1.2 1.8 1.2
H -2.4 -1.5 -0.6
H -1.7 -2.9 -0.0

Changing bonds at start, saddle and product (Å; atoms numbered as listed): N1–H9 1.01, 1.57, 2.47; S4–N5 1.73, 1.83, 2.77; N5–H9 2.18, 1.11, 1.01